Computed reactions, easiest found (gas phase, no zero-point energy; reactants and products apart; closed-shell steps only; from a machine-learned potential)

reaction, barrier, reaction energy (kcal/mol)
C=C(C)c1c[nH]c(F)c1F >> C=C(C)C1=C(F)C(F)=NC1  43.3 ± 0.7  -0.8 ± 0.7
C=C(C)c1c[nH]c(F)c1F >> C=C(C)C1=C(F)C(F)N=C1  50.8 ± 0.7  8.5 ± 0.7
C=C(C)c1c[nH]c(F)c1F >> C=C(C)C1=CN=C=C1F.F  87.8 ± 0.7  86.9 ± 2.1
C=CCCCC(=O)O >> O=C1CCCCCO1  55.9 ± 0.4  -4.1 ± 0.3
C=CCCCC(=O)O >> OC1=CCCCCO1  60.5 ± 0.3  17.0 ± 0.3
C=CCCCC(=O)O >> O=C1CCCC(O)C1  63.0 ± 0.3  -2.0 ± 0.3
C=CCCCC(=O)O >> OC1(O)CC=CCC1  64.1 ± 0.3  2.2 ± 0.3
C=CCCCC(=O)O >> C=CCCC.O=C=O  77.4 ± 0.3  -4.5 ± 0.3
C=CCCCC(=O)O >> C=CCCC=C=O.O  83.4 ± 0.3  38.1 ± 0.3
C=C(F)CN.S=C1CSCO1 >> N/C=C(/F)CC1(S)CSCO1  29.2 ± 0.8  -16.5 ± 0.8
C=C(F)CN.S=C1CSCO1 >> CC(F)(CN)SC1=CSCO1  31.0 ± 0.8  -14.4 ± 0.8
C=C(F)CN.S=C1CSCO1 >> NCC1(F)CC(=S)CSCO1  42.3 ± 0.8  -23.9 ± 0.8
CC(P)=C=O.OC1=NCCC1 >> CC(=P)C(=O)C1(O)CCCN1  30.2 ± 0.8  -10.0 ± 0.8
CC(P)=C=O.OC1=NCCC1 >> C/C(P)=C(/O)N1CCC=C1O  35.9 ± 0.8  1.9 ± 0.8
CC(P)=C=O.OC1=NCCC1 >> C=C(P)C(=O)C1(O)CCCN1  48.2 ± 0.8  -8.8 ± 0.8
CC(P)=C=O.OC1=NCCC1 >> CC(P)C(=O)N1CCC=C1O  48.7 ± 0.8  -24.5 ± 0.8
CC(P)=C=O.OC1=NCCC1 >> C[C@@H](P)C(=O)[C@@]1(O)CCC=N1  49.8 ± 0.8  -17.6 ± 0.8
CC(P)=C=O.OC1=NCCC1 >> C[C@@H](P)C(=O)[C@]1(O)CCC=N1  50.2 ± 0.8  -17.2 ± 0.8
CC(P)=C=O.OC1=NCCC1 >> C[C@@H](P)C(=O)[C@H]1CCN=C1O  63.7 ± 0.8  -24.9 ± 0.8
CC(P)=C=O.OC1=NCCC1 >> C[C@@H](P)C(=O)[C@H]1CCC(O)=N1  63.9 ± 0.8  -27.4 ± 0.8
CCc1ccc(Cl)cc1 >> ClC1C=CC2(C=C1)CC2  91.0 ± 0.6  38.5 ± 0.6
CCc1ccc(Cl)cc1 >> CC=C1C=CC(Cl)C=C1  97.2 ± 0.6  26.0 ± 0.6
CC[C@@](N)(O)[C@H](N)F >> CCC(=O)C(N)F.N  37.9 ± 0.6  10.8 ± 0.6
CC[C@@](N)(O)[C@H](N)F >> CCC(N)(O)C=N.F  42.9 ± 0.6  14.7 ± 0.6
CC[C@@](N)(O)[C@H](N)F >> CC/C(N)=C(/N)F.O  61.2 ± 0.6  20.0 ± 0.6
CC[C@@](N)(O)[C@H](N)F >> CCC(N)(O)[C]N.F  69.9 ± 0.6  47.4 ± 0.6
CC[C@@](N)(O)[C@H](N)F >> C[CH-][C@@]([NH3+])(O)[C@H](N)F  76.4 ± 0.6  71.5 ± 0.6
CC[C@@](N)(O)[C@H](N)F >> C/C=C(\O)C(N)F.N  79.8 ± 0.6  18.4 ± 0.6